Lowest calculated barriers found (gas phase, electronic energies; products in contact; closed-shell steps only; machine-learned potential)

reaction, barrier, reaction energy (eV)
NO[C@@]1(S)ONC[C@H]1F>>NOC(=S)C(F)CNO,1.77 ± 0.03,0.00 ± 0.03
NO[C@@]1(S)ONC[C@H]1F>>FC1CNOC1=[SH+].N[O-],2.24 ± 0.09,2.18 ± 0.09